Calculated relative energies of isomers, kcal/mol (electronic energies, gas phase; best shapes found; from a machine-learned potential, ±0.5 kcal/mol)

| isomer | energy |
|---|---|
| NC1CBS1 | 0.0 |
| [NH2+]=CCB[S-] | 8.2 |
| [NH2+]=C1C[BH2-]S1 | 9.9 |

---

| isomer | energy |
|---|---|
| B[C@@H](B=S)[C@@H](C)N | 0.0 |
| B[C@H](B=S)[C@@H](C)N | 0.5 |
| CC1C=[B-](S)B[NH2+]1 | 14.1 |
| C[C@@H](N)[C@H]1BB1S | 39.3 |